Computed reactions, easiest found (gas phase, no zero-point energy; reactants and products apart; from a machine-learned potential)

reactant: C/C(S)=C(\C)OCC(C)(C)C
product: C/C(O)=C(\C)SCC(C)(C)C
reaction energy: -12.7 ± 0.8 kcal/mol
barrier: 53.0 ± 2.1 kcal/mol

reactant: C/C(S)=C(\C)OCC(C)(C)C
product: CC(=S)C(C)OCC(C)(C)C
reaction energy: -1.8 ± 0.8 kcal/mol
barrier: 75.5 ± 0.8 kcal/mol

reactant: C/C(S)=C(\C)OCC(C)(C)C
product: CCC(C)(C)O/C(C)=C(/C)S
reaction energy: -0.2 ± 0.8 kcal/mol
barrier: 83.1 ± 0.8 kcal/mol

reactant: C/C(S)=C(\C)OCC(C)(C)C
product: C=C(C)C.CO/C(C)=C(/C)S
reaction energy: 26.9 ± 0.8 kcal/mol
barrier: 90.7 ± 2.1 kcal/mol

reactant: FC(=S)C(=S)S
product: FC1(S)SC1=S
reaction energy: 12.2 ± 0.4 kcal/mol
barrier: 27.5 ± 0.4 kcal/mol

reactant: FC(=S)C(=S)S
product: F[C@]12S[C@@]1(S)S2
reaction energy: 40.5 ± 0.4 kcal/mol
barrier: 43.5 ± 0.4 kcal/mol

reactant: FC(=S)C(=S)S
product: FSC(S)=C=S
reaction energy: 21.6 ± 0.4 kcal/mol
barrier: 69.0 ± 2.1 kcal/mol

reactant: C/C(N)=C(/C)S.O=CC12C=C1O2
product: C=C(N)[C@@](C)(S)[C@@H](O)[C@]12C=C1O2
reaction energy: -17.3 ± 0.8 kcal/mol
barrier: 11.3 ± 0.9 kcal/mol

reactant: CC(=N)SN.O=C1N[C@@H]2O[C@H]12
product: C[C@@]1(SN)N[C@H]2O[C@@H]1NC2=O
reaction energy: -53.8 ± 0.8 kcal/mol
barrier: 43.9 ± 2.2 kcal/mol